Substituent effects on [R]C1=CC(=O)OC1=O with methylborane, calculated (gas phase, electronic energies; relative to separate molecules; lowest routes found; from a machine-learned potential, ±0.03 eV)

R = cyclopropyl: BC.O=C1C=C(C2CC2)C(=O)O1 → CBOC(=O)/C(=C\C=O)C1CC1

| R | barrier (eV) | reaction energy (eV) |
|---|---|---|
| dihydroxyboryl | 0.56 | -1.38 |
| hydroxymethyl | 0.57 | -1.43 |
| methyl | 0.59 | -1.37 |
| cyclopropyl | 0.61 | -1.32 |
| acetoxy | 0.67 | -1.51 |
| methoxy | 0.73 | -1.37 |
| hydroxy | 0.82 | -1.45 |